O=C=CC1CO1 with 10 partners: lowest computed barriers found (electronic energies, gas phase; relative to separate molecules; machine-learned potential)

| partner | products | barrier (kJ/mol) | reaction energy (kJ/mol) |
|---|---|---|---|
| acetic acid | CC(=O)OC(=O)CC1CO1 | 53 ± 2 | -106 ± 2 |
| formonitrile oxide | C1=NO/C(=C\C2CO2)O1 | 87 ± 3 | -161 ± 3 |
| 1-methoxybutadiene | CO[C@@H]1C=CCC(=O)[C@@H]1[C@@H]1CO1 | 118 ± 2 | -177 ± 2 |
| hydrogen fluoride | O=C(F)CC1CO1 | 126 ± 2 | -131 ± 2 |
| methanethiol | CSC(=O)CC1CO1 | 135 ± 2 | -150 ± 2 |
| methyl vinyl ether | COCCC(=O)/C=C1\CO1 | 150 ± 9 | -93 ± 2 |
| pyridine | O=C1[C@@H]2C=C[C@@H](N=C2)[C@H]1[C@H]1CO1 | 157 ± 4 | -42 ± 4 |
| water | O=C(O)CC1CO1 | 170 ± 1 | -156 ± 1 |
| pyrrole | O=C(C[C@@H]1CO1)[C@H]1C=CN=C1 | 182 ± 3 | -49 ± 3 |
| imidazole | O=C(C[C@@H]1CO1)[C@@H]1C=NC=N1 | 183 ± 3 | -47 ± 3 |